Calculated reaction path (gas phase, no zero-point energy; ±1 kcal/mol)

CS(=O)(=O)COC(=O)COS(=O)(=O)O → CS(=O)(=O)CO.O=C1COS(=O)(=O)O1

Start (Å)
C 0.02 -1.48 -1.99
C -0.83 -0.28 -1.66
O -1.27 0.50 -2.45
O -1.06 -0.22 -0.32
C -1.64 0.96 0.18
O 0.86 -1.85 -0.90
S 2.30 -1.16 -0.86
O 3.00 -1.53 -2.02
O 2.77 -1.42 0.44
O 1.94 0.35 -1.05
S -0.57 1.56 1.48
C -0.49 0.21 2.62
O -1.21 2.68 2.09
O 0.75 1.71 0.91
H 0.60 -1.27 -2.89
H -0.63 -2.33 -2.17
H -2.62 0.76 0.60
H -1.69 1.75 -0.57
H 1.60 0.76 -0.22
H 0.20 0.53 3.39
H -1.48 0.05 3.03
H -0.11 -0.66 2.10

Saddle point (Å), 46.1 kcal/mol above the start
C -0.13 -1.71 -2.15
C -0.44 -0.24 -1.97
O -0.86 0.66 -2.53
O -0.53 -0.05 -0.14
C -1.34 1.02 0.32
O 0.70 -2.20 -1.17
S 2.15 -1.38 -1.16
O 2.85 -1.79 -2.33
O 2.67 -1.69 0.13
O 1.62 0.01 -1.28
S -0.53 1.84 1.69
C -0.26 0.55 2.86
O -1.48 2.78 2.21
O 0.74 2.26 1.19
H 0.29 -1.78 -3.16
H -1.09 -2.24 -2.10
H -2.30 0.62 0.64
H -1.47 1.80 -0.44
H 0.45 0.20 -0.17
H 0.25 1.02 3.70
H -1.22 0.15 3.19
H 0.37 -0.21 2.42

Product (Å), +13.8 kcal/mol from the start
C -0.06 -1.93 -2.20
C -0.21 -0.45 -2.48
O -1.19 0.19 -2.63
O -0.09 -0.17 0.33
C -0.71 1.07 0.54
O 1.33 -2.23 -2.36
S 2.21 -0.94 -2.14
O 3.23 -0.92 -3.10
O 2.48 -0.74 -0.77
O 1.06 0.12 -2.57
S -0.38 1.69 2.19
C -1.13 0.48 3.24
O -1.07 2.93 2.33
O 1.04 1.60 2.37
H -0.62 -2.51 -2.92
H -0.39 -2.12 -1.18
H -1.78 0.95 0.41
H -0.34 1.86 -0.12
H 0.87 -0.06 0.44
H -0.85 0.76 4.25
H -2.21 0.51 3.12
H -0.72 -0.49 2.99

Bond lengths, start to saddle to product (Å; atoms in order): C2-O4 1.36, 1.85, 2.83; O10-H19 0.99, 1.63, 3.02; C2-O10 2.90, 2.18, 1.39; O4-H19 2.83, 1.01, 0.97